Calculated relative energies of isomers, kcal/mol (electronic energies, gas phase; best shapes found; from a machine-learned potential, ±0.6 kcal/mol)

| isomer | energy |
|---|---|
| C=C1C(=C=O)CCP1C | 0.0 |
| CP1CCC2=C1CC2=O | 5.7 |
| C=CP(C)C(C)=C=C=O | 30.3 |
| C#CP(C)CCC#CO | 61.5 |

---

| isomer | energy |
|---|---|
| C=C(O)/C(C)=C/Cl | 0.0 |
| C=C=C(C)C(O)Cl | 15.9 |
| C=C1[C@@H](O)[C@]1(C)Cl | 28.4 |

---

| isomer | energy |
|---|---|
| C[C@@H](N)[C@@H]1C(=O)OC/C1=C/N | 0.0 |
| CC(N)C1=C(O)OC/C1=C/N | 18.7 |
| CC(N)C(=C=O)/C(=C\N)CO | 29.4 |
| CC(N)/C(C=O)=C(/C=N)CO | 29.4 |
| C[C@@H](N)[C@H]1C(=O)[C@@]1(C=N)CO | 50.9 |

---

| isomer | energy |
|---|---|
| C=C(C)/C(=C/C)ON | 0.0 |
| C=CC(ON)=C(C)C | 1.0 |
| CC1=C(ON)C(C)C1 | 5.2 |